Calculated start, saddle point and product (gas phase, no zero-point energy; from a machine-learned potential, ±0.7 kcal/mol)

CC12C=CC=C(CCC1)N2 → CC1=CC=CC2(CCC2)N1 ([1,5] shift of a group)

Reactant (Å):
C 1.7 -0.9 1.3
C 0.8 -0.2 0.3
C 1.6 0.9 -0.5
C 0.9 1.9 -1.0
C -0.6 1.8 -0.9
C -1.1 1.1 0.1
C -2.2 0.1 -0.1
C -1.5 -1.3 -0.1
C -0.0 -1.1 -0.5
N -0.2 0.6 1.1
H 2.5 -1.4 0.7
H 1.2 -1.6 1.9
H 2.2 -0.2 1.9
H 2.6 0.8 -0.7
H 1.4 2.7 -1.6
H -1.2 2.2 -1.7
H -2.8 0.3 -1.0
H -2.9 0.1 0.8
H -2.0 -2.0 -0.7
H -1.5 -1.7 0.9
H 0.4 -2.1 -0.5
H -0.0 -0.8 -1.6
H 0.3 1.4 1.5

Transition state (Å), 44.8 kcal/mol above it:
C 1.9 -0.9 1.3
C 1.1 0.1 0.5
C 1.7 0.9 -0.4
C 1.0 1.9 -1.1
C -0.4 1.8 -0.9
C -0.9 0.8 -0.0
C -2.2 0.1 -0.0
C -1.7 -1.3 -0.0
C -0.4 -1.2 -0.7
N -0.1 0.6 1.1
H 2.8 -1.2 0.8
H 1.3 -1.8 1.5
H 2.2 -0.5 2.3
H 2.8 0.8 -0.7
H 1.4 2.5 -1.8
H -1.1 2.2 -1.7
H -2.8 0.4 -1.0
H -2.9 0.4 0.8
H -2.4 -2.0 -0.5
H -1.6 -1.6 1.0
H 0.3 -1.9 -0.5
H -0.4 -0.9 -1.8
H 0.1 1.4 1.6

Product (Å), at -4.6 kcal/mol:
C 2.3 -0.3 1.8
C 1.5 0.2 0.7
C 2.1 0.9 -0.4
C 1.2 1.5 -1.3
C -0.2 1.3 -1.3
C -0.7 0.3 -0.4
C -2.2 0.4 0.1
C -2.3 -1.2 -0.1
C -1.1 -1.1 -1.0
N 0.1 0.2 0.8
H 3.4 -0.2 1.6
H 2.1 -1.4 1.9
H 2.0 0.1 2.7
H 3.1 1.0 -0.5
H 1.6 2.2 -2.1
H -0.8 1.8 -2.0
H -2.8 0.9 -0.7
H -2.4 0.8 1.0
H -3.3 -1.5 -0.6
H -2.2 -1.7 0.8
H -0.3 -1.9 -0.8
H -1.3 -1.1 -2.0
H -0.2 -0.4 1.5

Bond lengths, start to saddle to product (Å; atoms in order): C2–C9 1.57, 2.34, 3.35; C6–C9 2.54, 2.15, 1.57


C=C(Cl)N(CN)C(C)(N)F → C=C(Cl)N(CN)C(C)=N.F (loss of hydrogen fluoride)

Reactant (Å):
C 0.6 -0.4 -2.2
C 1.2 0.1 -1.1
Cl 2.8 0.6 -1.1
N 0.6 0.2 0.2
C 1.1 -0.7 1.2
N 0.8 -2.1 1.1
C -0.8 0.5 0.3
C -1.1 1.8 -0.5
N -1.2 0.7 1.6
F -1.6 -0.5 -0.3
H 1.2 -0.3 -3.1
H -0.4 -0.8 -2.2
H 0.8 -0.4 2.2
H 2.2 -0.6 1.2
H -0.2 -2.3 1.0
H 1.2 -2.5 0.2
H -0.6 2.6 -0.1
H -0.9 1.7 -1.6
H -2.2 2.0 -0.5
H -1.3 -0.2 2.1
H -2.1 1.1 1.6

Transition state (Å), 23.1 kcal/mol above it:
C 0.7 -0.3 -2.0
C 1.3 0.3 -0.9
Cl 2.9 1.0 -1.0
N 0.7 0.3 0.3
C 1.1 -0.9 1.2
N 0.3 -2.1 0.9
C -0.5 0.9 0.5
C -1.0 1.9 -0.5
N -1.3 0.7 1.6
F -2.1 -0.8 -0.2
H 1.2 -0.4 -2.9
H -0.2 -0.8 -1.8
H 0.9 -0.6 2.2
H 2.1 -1.0 1.1
H -0.6 -1.8 0.6
H 0.8 -2.5 0.1
H -0.4 2.8 -0.4
H -0.9 1.5 -1.5
H -2.0 2.1 -0.2
H -0.9 -0.0 2.2
H -2.1 0.2 1.0

Product (Å), at -4.2 kcal/mol:
C 1.1 -0.3 -2.1
C 1.4 0.2 -1.0
Cl 2.9 1.2 -0.7
N 0.6 0.1 0.2
C 1.2 -0.8 1.2
N 0.9 -2.2 1.1
C -0.6 0.5 0.3
C -1.1 1.5 -0.8
N -1.5 0.2 1.2
F -3.8 1.3 1.2
H 1.8 -0.1 -3.0
H 0.3 -0.9 -2.3
H 0.8 -0.5 2.2
H 2.3 -0.6 1.2
H -0.0 -2.4 1.0
H 1.4 -2.6 0.2
H -0.3 2.3 -1.0
H -1.3 1.0 -1.7
H -2.0 2.0 -0.4
H -1.1 -0.5 1.9
H -3.0 0.9 1.3

Changing bonds at start, saddle and product (Å; atoms numbered as listed): C7–F10 1.44, 2.42, 3.41; N9–H21 1.01, 1.08, 1.64; F10–H21 2.60, 1.56, 0.96